Lowest calculated barriers found (gas phase, no zero-point energy; products apart; closed-shell steps only)

# CC(=C=N)C(C=O)ON
* CC(=C=N)/C(=C/O)ON, Ea = 48.5 ± 0.6 kcal/mol; ΔE 4.0 ± 0.6 kcal/mol
* CC1=C(ON)COC1=N, Ea = 48.6 ± 0.6 kcal/mol; ΔE -29.1 ± 0.6 kcal/mol
* C/C(C=N)=C\C=O.N=O, Ea = 49.8 ± 0.6 kcal/mol; ΔE 12.4 ± 0.6 kcal/mol
* C=C1C(=N)[C@H](O)[C@H]1ON, Ea = 60.1 ± 0.6 kcal/mol; ΔE 5.8 ± 0.6 kcal/mol
* C=C1C(=N)OCC1ON, Ea = 73.0 ± 0.7 kcal/mol; ΔE -20.2 ± 0.6 kcal/mol

# CC[C@](O)(F)[C@@]1(N)OC1(C)C
* CCC(O)(F)C(=N)C(C)(C)O, Ea = 39.2 ± 0.8 kcal/mol; ΔE -7.8 ± 0.8 kcal/mol
* CCC(=O)C1(N)OC1(C)C.F, Ea = 47.4 ± 0.8 kcal/mol; ΔE 13.7 ± 0.8 kcal/mol  (loss of hydrogen fluoride)
* C/C=C(\O)C1(N)OC1(C)C.F, Ea = 55.4 ± 0.8 kcal/mol; ΔE 18.1 ± 0.8 kcal/mol  (loss of hydrogen fluoride)

# C[SiH2][C@H]1[C@H](C)[C@@H]1C(C)=O
* C=CC(/C=C(/C)O)[SiH2]C, Ea = 38.9 ± 0.6 kcal/mol; ΔE 8.9 ± 0.6 kcal/mol
* C/C=C\C([SiH2]C)C(C)=O, Ea = 52.1 ± 2.1 kcal/mol; ΔE -4.4 ± 0.6 kcal/mol

# C=C1CN[C@H](F)[C@@H]1S
* C=C1CN[C@@H]2S[C@H]12.F, Ea = 28.2 ± 0.6 kcal/mol; ΔE 12.9 ± 0.6 kcal/mol  (loss of hydrogen fluoride)

# CCNCC(=N)CC
* C=C.CCC(=N)CN, Ea = 70.3 ± 0.6 kcal/mol; ΔE 20.4 ± 0.6 kcal/mol  (loss of ethylene)
* C/C=C(/N)CNCC, Ea = 89.4 ± 0.6 kcal/mol; ΔE 4.1 ± 0.6 kcal/mol  ([1,3] hydrogen shift)
* CC.CCNCC#N, Ea = 101.0 ± 0.6 kcal/mol; ΔE 6.8 ± 0.6 kcal/mol  (loss of ethane)

# C=CC(=C=O)[C@H](O)[C@@H](N)F
* C=CC1=C(O)N[C@@H](F)[C@H]1O, Ea = 42.4 ± 0.7 kcal/mol; ΔE -9.1 ± 0.7 kcal/mol
* C=CC(=C=O)/C(O)=C/N.F, Ea = 45.9 ± 0.7 kcal/mol; ΔE 14.4 ± 0.7 kcal/mol  (loss of hydrogen fluoride)
* C=CC(=C=O)C(O)C=N.F, Ea = 46.7 ± 0.7 kcal/mol; ΔE 16.0 ± 0.7 kcal/mol  (loss of hydrogen fluoride)
* CC=C=C=O.NC(F)C=O, Ea = 49.7 ± 0.7 kcal/mol; ΔE 34.8 ± 0.7 kcal/mol
* C=CC#CO.NC(F)C=O, Ea = 53.9 ± 0.7 kcal/mol; ΔE 51.9 ± 0.7 kcal/mol
* C=CC=C=O.NC(F)C=O, Ea = 64.6 ± 0.7 kcal/mol; ΔE 20.5 ± 0.7 kcal/mol
* C=C[C@@H]1C(=O)O[C@@H]1[C@@H](N)F, Ea = 64.9 ± 0.7 kcal/mol; ΔE -12.1 ± 0.7 kcal/mol
* C=C/C(C=O)=C/O.N=CF, Ea = 70.8 ± 0.7 kcal/mol; ΔE 10.2 ± 0.7 kcal/mol